Calculated relative energies of isomers, kJ/mol (gas phase, electronic energies; best shapes found)

isomer,energy
CN(C)C(=O)C(N)CO,0
CN(C)/C(O)=C(\N)CO,106 ± 3
C[NH+](C)/C([O-])=C(\N)CO,137 ± 3

isomer,energy
O=CC(Br)(Br)C(=O)F,0
O=CC(F)(Br)C(=O)Br,28 ± 2
O=C1O[C@@H](Br)[C@@]1(F)Br,40 ± 2
O=C(Br)[C@@]1(F)O[C@@H]1Br,90 ± 2
O=CC1(F)OC1(Br)Br,137 ± 2

isomer,energy
C=Nc1ncsc1C,0
C=C1SC=N/C1=N\C,49 ± 2
C=NC1=NCSC1=C,74 ± 2
C1CC2=[S+]C[N-]C2=N1,171 ± 9
C#CSCN=C=NC,238 ± 2
[CH]/N=C1/NCSC1=C,246 ± 2

isomer,energy
CC(=C=CCl)CC(=O)Cl,0
C#CC1(C)CC(Cl)(Cl)O1,109 ± 3
C#CC1(C)[CH-]C(Cl)(Cl)[OH+]1,456 ± 3

isomer,energy
CPC(N)C1NN1,0
CPC(N)/C=[NH+]/[NH-],38 ± 2
C[PH](N)=CC1NN1,48 ± 2
CPC(N)[C]NN,86 ± 2

isomer,energy
CCC1CPCN1,0
C=NC(CC)CP,71 ± 2
CCC1C=[PH2]CN1,191 ± 2